Calculated reaction energies (electronic energies, gas phase; closed-shell steps only; from a machine-learned potential, ±0.03 eV)

CN1NCCC2(CC2)C1Cl
  CCC1=CCNN(C)C1Cl   reaction energy -0.06 eV
  C/N=C(/Cl)C1(CCN)CC1   reaction energy -0.13 eV
  C=NC(Cl)C1(CCN)CC1   reaction energy 0.00 eV
  C=NN(C)C(Cl)C1(C)CC1   reaction energy 0.60 eV